Calculated reactions (gas phase, no zero-point energy; reactants and products apart; closed-shell steps only; from a machine-learned potential)

reactant: NC/C=C1\CC=[C:1]([OH:2])[O:3]C1=O
product: NC/C=C(\CC=[C:1]=[O:2])C(=O)[OH:3]
bonds: broken C1–O3, O2–H4; formed O3–H4
reaction energy: 13 ± 3 kJ/mol
barrier: 207 ± 3 kJ/mol

reactant: NC/[CH:1]=C1\C[CH:2]=C(O)[O:3][C:4]1=O
product: NC[C@@H:1]1C(=[C:4]=O)C[C@H:2]1C(O)=[O:3]
bonds: broken O3–C4; formed C1–C2
reaction energy: 38 ± 3 kJ/mol
barrier: 241 ± 9 kJ/mol

reactant: NC/C=C1\[CH2:1]C=C(O)[O:2][C:3]1=O
product: NC/C=C(\[CH:1]=C/C(O)=[O:2])[CH:3]=O
bonds: broken C1–H4, O2–C3; formed C3–H4
reaction energy: 6 ± 3 kJ/mol
barrier: 307 ± 3 kJ/mol

reactant: CN(S[CH2:2][B:1](C)O)[OH:3]
product: CN(S[CH3:2])[O:3][B:1](C)O
bonds: broken B1–C2, O3–H4; formed B1–O3, C2–H4
reaction energy: -120 ± 2 kJ/mol
barrier: 182 ± 2 kJ/mol

reactant: CB(O)C[S:1][N:2](C)[OH:3]
product: CB(O)C[SH:1].C[N:2]=[O:3]
bonds: broken S1–N2, O3–H4; formed S1–H4
reaction energy: 72 ± 2 kJ/mol
barrier: 238 ± 9 kJ/mol

reactant: C[C@H](N)N(C)[C@@]1(C)[NH:1][O:2][C@H:3]1C
product: CC(N)N(C)C1(C)[NH+:1]([O-:2])[CH:3]1C
bonds: broken O2–C3; formed N1–C3
reaction energy: 64 ± 3 kJ/mol
barrier: 202 ± 9 kJ/mol

reactant: CC1(Cl)O[PH:1]1.ClC1OC[C:3]1=[CH2:2]
product: C[C@@]1(Cl)O[P:1]1[CH2:2][C@@H:3]1CO[C@@H]1Cl
bonds: broken P1–H4; formed P1–C2, H4–C3
reaction energy: -148 ± 3 kJ/mol
barrier: 84 ± 3 kJ/mol

reactant: CC1(Cl)O[PH:1]1.ClC1OC[C:3]1=[CH2:2]
product: C[C@@]1(Cl)O[P:1]1[C@@:3]1([CH3:2])CO[C@@H]1Cl
bonds: broken P1–H4; formed P1–C3, H4–C2
reaction energy: -143 ± 3 kJ/mol
barrier: 130 ± 3 kJ/mol

reactant: CO[O:3][CH:2](N)C(=O)[NH:1]C
product: C/[N:1]=C(\[O-])[CH:2]=[NH2+].CO[OH:3]
bonds: broken N1–H4, C2–O3; formed O3–H4
reaction energy: 199 ± 3 kJ/mol
barrier: 179 ± 3 kJ/mol

reactant: CNC(=O)[CH:1](N)[O:2][O:3]C
product: CNC(=O)[C:1](N)([OH:2])[O:3]C
bonds: broken C1–H4, O2–O3; formed C1–O3, O2–H4
reaction energy: -271 ± 3 kJ/mol
barrier: 210 ± 3 kJ/mol

reactant: CNC(=O)[CH:1]([NH2:2])[O:3]OC
product: CNC(=O)[CH:1]=[NH:2].CO[OH:3]
bonds: broken C1–O3, N2–H4; formed O3–H4
reaction energy: 78 ± 3 kJ/mol
barrier: 227 ± 3 kJ/mol

reactant: C[NH:1]C([CH:2](N)[O:4][O:5]C)=[O:3]
product: C/[N:1]=C(/[C:2](N)=[O:4])[OH:3].C[OH:5]
bonds: broken N1–H6, C2–H7, O4–O5; formed O3–H7, O5–H6
reaction energy: -201 ± 3 kJ/mol
barrier: 261 ± 3 kJ/mol

reactant: C[NH:1][C:2](=O)[CH:3](N)[O:4][O:5][CH3:6]
product: C[NH2:1].N[C:3]([CH:2]=O)=[O:4].[O:5]=[CH2:6]
bonds: broken N1–C2, C3–H7, O4–O5, C6–H8; formed N1–H7, C2–H8
reaction energy: -110 ± 3 kJ/mol
barrier: 329 ± 3 kJ/mol

reactant: CCC(Cl)(SN)/C(=C(\F)[OH:2])[NH2:1]
product: CCC(Cl)(SN)/C(=C(\F)[O-:2])[NH3+:1]
bonds: broken O2–H3; formed N1–H3
reaction energy: 4 ± 3 kJ/mol
barrier: 46 ± 3 kJ/mol

reactant: CC[C:1](Cl)(/C(N)=[C:3](/O)F)[S:2]N
product: CC/[C:1](Cl)=C(/N)[C:3](O)(F)[S:2]N
bonds: broken C1–S2; formed S2–C3
reaction energy: -31 ± 3 kJ/mol
barrier: 185 ± 9 kJ/mol

reactant: CCC(Cl)(S[NH2:1])/[C:2](N)=[C:3](/O)F
product: CC[C@@]1(Cl)S[NH:1][C@@:3](O)(F)[C@H:2]1N
bonds: broken N1–H4; formed N1–C3, C2–H4
reaction energy: -80 ± 3 kJ/mol
barrier: 316 ± 4 kJ/mol

reactant: C=C(Cl)[C:1](CO[NH2:3])=[O:2]
product: C=C(Cl)[C:1]1([OH:2])CO[NH:3]1
bonds: broken N3–H4; formed C1–N3, O2–H4
reaction energy: 54 ± 2 kJ/mol
barrier: 223 ± 9 kJ/mol

reactant: C=C(Cl)C(=[O:1])[CH2:2]O[NH2:3]
product: C=C(Cl)/C([OH:1])=[CH:2]/O[NH2:3]
bonds: broken C2–H4, N3–H5; formed O1–H5, N3–H4
reaction energy: 21 ± 2 kJ/mol
barrier: 223 ± 2 kJ/mol

reactant: C=C(Cl)C(=[O:1])[CH2:2]ON
product: C=C(Cl)/C([OH:1])=[CH:2]\ON
bonds: broken C2–H3; formed O1–H3
reaction energy: 55 ± 2 kJ/mol
barrier: 299 ± 2 kJ/mol

reactant: NOCC(=O)[C:2](=[CH2:1])[Cl:3]
product: NOCC(=O)[C:2]#[CH:1].[ClH:3]
bonds: broken C1–H4, C2–Cl3; formed Cl3–H4
reaction energy: 152 ± 2 kJ/mol
barrier: 359 ± 2 kJ/mol

reactant: [SiH3][C@@H](Cl)[C@:1]12CC1=C[NH:2]2
product: [SiH3]C(Cl)[C:1]1=C(C=[NH:2])C1
bonds: broken C1–N2
reaction energy: -175 ± 2 kJ/mol
barrier: 100 ± 2 kJ/mol

reactant: [SiH3][C@@H:1](Cl)[C@:2]12C[C:3]1=CN2
product: [SiH3]/[C:1](Cl)=[C:2]1\C[CH:3]=CN1
bonds: broken C1–H4, C2–C3; formed C3–H4
reaction energy: -375 ± 2 kJ/mol
barrier: 139 ± 3 kJ/mol